Computed reactions, easiest found (gas phase, electronic energies; products apart; closed-shell steps only; from a machine-learned potential)

# CCN(C)CC(O)B(O)CO

| product | barrier (kcal/mol) | reaction energy (kcal/mol) | kind |
|---|---|---|---|
| C=O.CCN(C)CC(O)BO | 79.2 ± 0.8 | 31.4 ± 0.8 | loss of formaldehyde |
| CCNC.O=CCB(O)CO | 85.5 ± 2.2 | 6.2 ± 0.8 |  |